Calculated start, saddle point and product (gas phase, electronic energies; ±2 kJ/mol)

C[C@@H]1N[C@@]1(O)F → CC(N)C(=O)F

Reactant (Å):
C -0.75 -0.68 1.14
C 0.12 -0.61 -0.08
N 1.31 0.32 -0.00
C 0.23 0.58 -0.91
O -0.55 1.67 -0.71
F 0.52 0.41 -2.23
H -0.94 0.32 1.51
H -0.26 -1.26 1.92
H -1.70 -1.15 0.90
H 0.31 -1.54 -0.61
H 2.09 -0.07 -0.52
H 0.03 2.44 -0.64

Transition state (Å), 173 kJ/mol above it:
C -0.83 -0.56 1.06
C 0.09 -0.52 -0.12
N 1.24 0.47 -0.07
C 0.05 0.56 -1.11
O -0.42 1.74 -0.80
F 0.29 0.27 -2.39
H -1.17 0.44 1.30
H -0.32 -0.99 1.92
H -1.70 -1.18 0.83
H 0.42 -1.47 -0.51
H 2.15 0.12 -0.32
H 0.62 1.57 0.01

Product (Å), at -122 kJ/mol:
C -0.79 -0.26 1.05
C 0.17 -0.34 -0.12
N 1.49 0.12 0.27
C -0.37 0.44 -1.30
O -1.31 1.14 -1.37
F 0.44 0.27 -2.38
H -0.89 0.77 1.38
H -0.40 -0.86 1.87
H -1.78 -0.62 0.77
H 0.27 -1.38 -0.45
H 2.14 0.08 -0.51
H 1.45 1.08 0.58

Changing bonds at start, saddle and product (Å; atoms numbered as listed): N3–C4 1.43, 1.57, 2.46; O5–H12 0.96, 1.32, 3.39; N3–H12 2.56, 1.27, 1.01


CCCCOP(=O)(OC)OC → C=CCC.COP(=O)(O)OC

Reactant (Å):
C -0.01 1.31 -0.75
C 0.24 2.24 0.42
C 1.20 1.66 1.44
C 1.41 2.59 2.62
O -0.68 0.13 -0.26
P -0.54 -1.21 -1.07
O 0.80 -1.55 -1.53
O -1.21 -2.26 -0.10
C -0.41 -2.79 0.96
O -1.62 -1.05 -2.20
C -1.64 -2.00 -3.27
H 0.93 1.02 -1.23
H -0.66 1.78 -1.49
H -0.72 2.47 0.89
H 0.64 3.17 0.02
H 0.82 0.70 1.79
H 2.16 1.45 0.95
H 1.78 3.56 2.30
H 0.47 2.76 3.15
H 2.13 2.18 3.33
H 0.52 -3.20 0.56
H -0.19 -2.01 1.69
H -1.00 -3.57 1.42
H -2.26 -1.58 -4.05
H -2.08 -2.94 -2.92
H -0.63 -2.18 -3.63

Transition state (Å), 260 kJ/mol above it:
C 0.77 1.45 -1.02
C 1.03 2.20 0.11
C 2.04 1.79 1.16
C 1.82 2.54 2.47
O -1.09 0.44 -0.31
P -1.07 -0.96 -0.88
O 0.25 -1.48 -1.28
O -1.81 -1.97 0.11
C -1.02 -2.66 1.07
O -2.12 -0.91 -2.07
C -2.26 -2.08 -2.88
H 1.14 0.43 -1.15
H 0.18 1.85 -1.83
H 0.00 1.56 0.26
H 0.73 3.24 0.09
H 1.97 0.71 1.31
H 3.04 2.00 0.78
H 1.92 3.61 2.32
H 0.83 2.34 2.87
H 2.55 2.24 3.21
H -0.17 -3.14 0.59
H -0.67 -1.98 1.85
H -1.66 -3.41 1.53
H -2.92 -1.82 -3.70
H -2.71 -2.89 -2.29
H -1.30 -2.40 -3.26

Product (Å), at 32 kJ/mol:
C 0.96 1.97 -1.79
C 1.50 2.32 -0.62
C 2.25 1.39 0.28
C 1.73 1.44 1.72
O -1.34 0.72 -0.04
P -1.17 -0.80 -0.38
O 0.19 -1.22 -0.70
O -1.84 -1.54 0.84
C -1.06 -1.71 2.03
O -2.24 -1.02 -1.51
C -2.33 -2.32 -2.11
H 1.04 0.95 -2.15
H 0.45 2.69 -2.42
H -0.62 1.26 -0.43
H 1.41 3.35 -0.29
H 2.18 0.38 -0.11
H 3.30 1.68 0.28
H 1.79 2.45 2.13
H 0.69 1.13 1.76
H 2.31 0.78 2.36
H -0.10 -2.17 1.79
H -0.90 -0.75 2.51
H -1.63 -2.36 2.68
H -3.02 -2.22 -2.94
H -2.73 -3.03 -1.38
H -1.36 -2.64 -2.45

Changing bonds at start, saddle and product (Å; atoms numbered as listed): C1–O5 1.44, 2.23, 3.15; C2–H14 1.09, 1.23, 2.39; O5–H14 2.61, 1.66, 0.97